Computed activation energies (electronic energies, gas phase; relative to separate molecules; machine-learned potential, ±3 kJ/mol)

reactant: C1=C2OC12[CH:2]=[O:1].C1=[CH:3]CO[PH:4]1
product: C1=C2O[C@@]12[CH2:2][O:1][C@@H:3]1C=[P:4]OC1
bonds: broken P4-H5; formed O1-C3, C2-H5
barrier: 73 kJ/mol

reactant: C1=C2OC12[CH:2]=[O:1].C1=C[PH:3]OC1
product: C1=C[P:3]([O:1][CH2:2]C23C=C2O3)OC1
bonds: broken P3-H4; formed O1-P3, C2-H4
barrier: 88 kJ/mol

reactant: C1=C2OC12[CH:2]=[O:1].C1=[CH:3]PO[CH2:4]1
product: C1=C2O[C@@]12[C@H:2]([OH:1])[C@H:3]1C=[CH:4]OP1
bonds: broken C4-H5; formed O1-H5, C2-C3
barrier: 115 kJ/mol